Loss of acetylene, calculated barrier and reaction energy (gas phase, no zero-point energy; products apart; closed-shell steps only; machine-learned potential)

(barrier, reaction energy; eV)
C=CC/C(=C/C)[SiH2]C>>C#C.C=C(CC)[SiH2]C  3.09 ± 0.02  1.69 ± 0.02
C#CC/C=C/COCC=C>>C#C.C=C/C=C/OCC=C  3.72 ± 0.02  0.82 ± 0.02
C=CCOC(C=C)C=C>>C#C.C=CCO/C=C/C  3.04 ± 0.02  1.48 ± 0.02
C=CN1CCCC1=O>>C#C.OC1=NCCC1  3.31 ± 0.03  2.28 ± 0.02
C=CC(C#N)OC/C=C/OC>>C#C.CO/C=C/COC=C=N  3.83 ± 0.03  3.05 ± 0.03
C=CO[SiH](C)C(O)(Br)Br>>C#C.C[SiH](O)C(O)(Br)Br  3.63 ± 0.03  1.24 ± 0.03